Computed reactions, easiest found (gas phase, no zero-point energy; closed-shell steps only; machine-learned potential)

reaction, barrier, reaction energy (kcal/mol)
COC/C=C(\C1CC1)S(C)=O>>CO[CH-]/C=C(\C1CC1)[S+](C)O  62 ± 1  +20 ± 1
COC/C=C(\C1CC1)S(C)=O>>C=CC/C(=C\COC)S(C)=O  62 ± 2  -6 ± 1
COC/C=C(\C1CC1)S(C)=O>>C=C(C)/C(=C\COC)S(C)=O  72 ± 2  -10 ± 1
F/C(=C\[SiH3])C1CC1>>C/C=C/C(F)=C/[SiH3]  61 ± 2  -10 ± 1
F/C(=C\[SiH3])C1CC1>>C=C/C=C(/F)C[SiH3]  65 ± 2  -7 ± 1
F/C(=C\[SiH3])C1CC1>>C=C(C)/C(F)=C/[SiH3]  73 ± 2  -10 ± 1
CN(C)/C=C/C1CC1>>C=C/C=C\CN(C)C  56 ± 1  -4 ± 1
CN(C)/C=C/C1CC1>>C/C=C/C=C/N(C)C  61 ± 2  -12 ± 1
CN(C)/C=C/C1CC1>>C=CC/C=C/N(C)C  61 ± 2  -5 ± 1
CN(C)/C=C/C1CC1>>C=C(C)/C=C/N(C)C  70 ± 2  -13 ± 1